Calculated relative energies of isomers, eV (gas phase, no zero-point energy; best shapes found)

isomer,energy
N#CCP(=O)(O)O,0.00
N=C=CP(=O)(O)O,0.92 ± 0.02
N#CC=P(O)(O)O,1.26 ± 0.02
N#CCP(=O)([O-])[OH2+],1.38 ± 0.02
[NH+]#CCP(=O)([O-])O,1.79 ± 0.02

isomer,energy
N/N=C1\SCC1Cl,0.00
C=C(Cl)/C(S)=N/N,0.13 ± 0.02
NN=C=C(Cl)CS,1.04 ± 0.02
NN[C]C1(Cl)CS1,1.78 ± 0.02
N[N+]#CC(Cl)C[S-],2.73 ± 0.09